Easiest reactions found, calculated (electronic energies, gas phase; reactants and products apart; closed-shell steps only)

reaction, barrier, reaction energy (kcal/mol)
C#CSC(F)=S.NOCCCO >> NOCCCO/C=C/SC(F)=S  36 ± 1  -37 ± 1
C#CSC(F)=S.NOCCCO >> C#CSC(=S)OCCCON.F  39 ± 1  -16 ± 1
C#CSC(F)=S.NOCCCO >> C=C(OCCCON)SC(F)=S  43 ± 1  -38 ± 1
C#CSC(F)=S.NOCCCO >> NOCCC(O)C[C]SC(F)=S  53 ± 2  +2 ± 1
C#CSC(F)=S.NOCCCO >> NOCCCOC[C]SC(F)=S  61 ± 1  +15 ± 1
C/C=C\C(N)F.CN(C)/C=N/O >> CC(/C=C(\N)F)N(O)CN(C)C  55 ± 1  -4 ± 1
CCNC(=C=NN)C(C)(O)F >> CC/N=C(\C=N\N)C(C)=O.F  26 ± 1  -8 ± 1
CCNC(=C=NN)C(C)(O)F >> CCNC(=C=NN)C(C)=O.F  39 ± 1  +5 ± 1
CCNC(=C=NN)C(C)(O)F >> CC(O)(F)C#CNN.CC=N  58 ± 1  +33 ± 1
CCNC(=C=NN)C(C)(O)F >> CC(=O)F.CCNC=C=NN  73 ± 1  +9 ± 1
CC1(O)CN1O.C[C@@H]1C(=O)[C@@H]1F >> C[C@@H](CF)C(=O)ON1C[C@@]1(C)O  33 ± 1  -65 ± 1
CC1(C2=COC2)CN1 >> C=C(C=O)C1(C)CN1  29 ± 1  -29 ± 1
CC1(C2=COC2)CN1 >> C=[NH+][C-](C)C1=COC1  42 ± 2  +13 ± 1
CC1(C2=COC2)CN1 >> CC(C=N)=C1COC1  58 ± 1  -21 ± 1
CC1(C2=COC2)CN1 >> C/N=C(\C)C1=COC1  68 ± 1  -15 ± 1
CC1(C2=COC2)CN1 >> C.C1=C(C2=NC2)CO1  105 ± 1  +22 ± 1
CB1CNN1.S=NC1=C2CC21 >> C1NNB1CS/N=C1/[C@H]2C[C@@H]12  36 ± 2  -64 ± 2
CO/C(=C(\C)N)C(C)(N)S >> CO/C(=C(\C)N)C(C)([NH3+])[S-]  29 ± 1  +13 ± 1
CO/C(=C(\C)N)C(C)(N)S >> C.CO/C(C(C)=N)=C(/N)S  66 ± 1  +6 ± 1
CO/C(=C(\C)N)C(C)(N)S >> C=C(N)/C(OC)=C(/C)S.N  72 ± 1  +14 ± 1
CC1=C([C@@H](C)C#N)[C@H](C)C1 >> C=C(C)/C(=C\C)C(C)C#N  41 ± 1  -4 ± 1
CC1=C([C@@H](C)C#N)[C@H](C)C1 >> C=C1C[C@@H](C)[C@]12C(=N)[C@@H]2C  66 ± 1  +39 ± 1
NC1=C(CS)SCC1 >> C=C1SCCC1=N.S  34 ± 1  +16 ± 1
NC1=C(CS)SCC1 >> N=C1CCSC1CS  39 ± 1  0 ± 1
NC1=C(CS)SCC1 >> N[C@@H]1CCS[C@]12CS2  51 ± 1  +3 ± 1
NC1=C(CS)SCC1 >> C=C1SCC=C1N.S  54 ± 1  +15 ± 1
NC1=C(CS)SCC1 >> C/C=C(/N)C(=S)CS  79 ± 1  +17 ± 1
C[C@@H]1CC[C@](C)(O)C1=O >> C[C@@H]1CC[C@]2(C)O[C@]12O  51 ± 1  +16 ± 1
C[C@@H]1CC[C@](C)(O)C1=O >> C=C1CCC(C)C1=O.O  69 ± 1  +14 ± 1
C[C@@H]1CC[C@](C)(O)C1=O >> CC1=CCC(C)C1=O.O  70 ± 1  +7 ± 1
C[C@@H]1CC[C@](C)(O)C1=O >> CC1=C(O)C(C)(O)CC1  76 ± 1  +7 ± 1
C[C@@H]1CC[C@](C)(O)C1=O >> CCC(C)C(=O)C(C)=O  89 ± 1  +8 ± 1
C[C@@H]1CC[C@](C)(O)C1=O >> C=CC(C)(O)/C(O)=C\C  96 ± 2  +34 ± 1
C[C@@]1(SN)CC[C@H]1/C=C\S >> CCC(C)(/C=C/C=S)SN  46 ± 1  -8 ± 1
C=C1NC[C@@H](C)[C@H](F)C1=O >> CC(=C=O)NC/C(C)=C/F  71 ± 1  +31 ± 1